C=CC=O with 16 partners: lowest calculated barriers found (electronic energies, gas phase; reactants and products apart; closed-shell steps only)

| partner | products | barrier (eV) | reaction energy (eV) |
|---|---|---|---|
| formaldehyde oxide | C=CC1OCOO1 | -0.25 ± 0.01 | -2.19 ± 0.01 |
| methylborane | CBC(C)C=O | -0.15 ± 0.02 | -1.48 ± 0.02 |
| ozone | O=CC1COOO1 | 0.19 ± 0.02 | -2.21 ± 0.01 |
| dimethylamine | CN(C)C/C=C\O | 0.41 ± 0.02 | -0.73 ± 0.02 |
| diazomethane | O=CC1CCN=N1 | 0.44 ± 0.02 | -1.48 ± 0.02 |
| phosphaethene | C1=COPCC1 | 0.54 ± 0.02 | -1.97 ± 0.02 |
| methylamine | CNC/C=C\O | 0.56 ± 0.02 | -0.60 ± 0.02 |
| hydroxylamine | O/C=C\CNO | 0.56 ± 0.02 | -0.63 ± 0.02 |
| aniline | O/C=C\CNc1ccccc1 | 0.71 ± 0.03 | -0.48 ± 0.03 |
| methyl azide | CN1N=NCC1C=O | 0.82 ± 0.02 | -1.08 ± 0.02 |
| furan | O=C[C@H]1C[C@H]2C=C[C@@H]1O2 | 0.84 ± 0.02 | -0.44 ± 0.02 |
| methyl vinyl ether | COC1CCC=CO1 | 0.85 ± 0.01 | -1.41 ± 0.01 |
| performic acid | O=CC1CO1.O=CO | 0.88 ± 0.01 | -1.99 ± 0.01 |
| pyridine | O=C[C@H]1C[C@@H]2C=C[C@H]1C=N2 | 1.16 ± 0.03 | -0.15 ± 0.03 |
| silane | C/C=C\O[SiH3] | 1.20 ± 0.02 | -1.86 ± 0.02 |
| methyl hydroperoxide | COOC(C)C=O | 1.94 ± 0.01 | -0.80 ± 0.01 |